Lowest calculated barriers found (gas phase, electronic energies; relative to separate molecules; products apart, ions in contact; closed-shell steps only; from a machine-learned potential)

**C=C1CNC(O)C1**

| product | barrier (kJ/mol) | reaction energy (kJ/mol) |
|---|---|---|
| C=C(CN)CC=O | 160 ± 2 | 24 ± 2 |
| C=C1CC=NC1.O | 211 ± 2 | 36 ± 2 |
| C=C(C)CNC=O | 214 ± 2 | -44 ± 2 |
| C=C(C)C/N=C/O | 291 ± 2 | 7 ± 2 |
| C=C(CO)CC=N | 304 ± 2 | 41 ± 2 |

**COC(Cl)(SC)C(=S)CO**

| product | barrier (kJ/mol) | reaction energy (kJ/mol) |
|---|---|---|
| C=S.CO/C(Cl)=C(/S)CO | 174 ± 3 | 119 ± 3 |
| C=O.CS/C(Cl)=C(\S)CO | 189 ± 3 | 54 ± 3 |
| C=O.CS/C(Cl)=C(/S)CO | 191 ± 3 | 56 ± 3 |
| COC(Cl)(SC)/C(S)=C\O | 245 ± 3 | -13 ± 3 |
| C[S+](C)C(=O)C(=S)CO.[Cl-] | 288 ± 3 | 10 ± 3 |
| CS[C@]1(Cl)OC[C@]1(S)CO | 301 ± 3 | -1 ± 3 |
| C=O.COC(Cl)(C=S)SC | 389 ± 3 | 99 ± 3 |

**CCNC#CF.OC1NCSN1**

| product | barrier (kJ/mol) | reaction energy (kJ/mol) |
|---|---|---|
| CCN[C][C@H](F)N1CSN[C@@H]1O | 131 ± 4 | -141 ± 4 |
| CCN[C][C@H](F)O[C@H]1NCSN1 | 131 ± 4 | -120 ± 4 |
| CCN=C=C(F)CNC(O)NS | 174 ± 4 | -147 ± 4 |

**C/C=C(/CCl)COC**

| product | barrier (kJ/mol) | reaction energy (kJ/mol) |
|---|---|---|
| C=C(CC)CCl.C=O | 208 ± 2 | 39 ± 2 |
| C=CC(=C)COC.Cl | 234 ± 2 | 70 ± 2 |
| C=CC(=C)CCl.CO | 263 ± 2 | 62 ± 2 |
| C/C=C(\CO)C(C)Cl | 446 ± 2 | -45 ± 2 |

**C=C=C/N=C(/F)CSC**

| product | barrier (kJ/mol) | reaction energy (kJ/mol) |
|---|---|---|
| C=C/C=N\C(F)=C\SC | 137 ± 3 | -51 ± 3 |

**CC1=C(N)N[Si@H](S)[C@]1(C)N**

| product | barrier (kJ/mol) | reaction energy (kJ/mol) |
|---|---|---|
| CC1=C(C)[SiH](S)N=C1N.N | 169 ± 3 | -1 ± 3 |
| C[C@@H]1[C-](N)[NH+]=[Si](S)[C@]1(C)N | 196 ± 3 | 64 ± 3 |
| CC1=C([NH3+])[N-][Si@H](S)[C@]1(C)N | 240 ± 3 | 186 ± 3 |
| CC1=C([NH-])[NH2+][Si@H](S)[C@]1(C)N | 246 ± 3 | 163 ± 3 |
| C[C@@H]1C(N)=N[Si@H](S)[C@]1(C)N | 307 ± 3 | -36 ± 3 |

**C[C@H](O)[C@]1(C)CC=N[C@H]1O**

| product | barrier (kJ/mol) | reaction energy (kJ/mol) |
|---|---|---|
| C[C@@H]1O[C@H]2C[C@]1(C)[C@H](O)N2 | 210 ± 3 | -18 ± 3 |
| C[C@H](O)[C@@](C)(C=O)CC=N | 210 ± 3 | 44 ± 3 |
| C[C@H](O)[C@H](C)C/C=N\C=O | 356 ± 3 | 32 ± 3 |
| C.C[C@@]1(C=O)CC=N[C@H]1O | 385 ± 3 | 53 ± 3 |
| CC=O.C[C@H]1CC=N[C@H]1O | 385 ± 3 | 67 ± 3 |

**O=C1[C@H]2CB2N[C@H]1O**

| product | barrier (kJ/mol) | reaction energy (kJ/mol) |
|---|---|---|
| [O-]C1=CCB=[NH+]C1O | 96 ± 2 | 90 ± 9 |
| [O-]C1=CCB(O)[NH+]=C1 | 170 ± 2 | -200 ± 9 |
| O=CNB1CC1[C]O | 172 ± 3 | 80 ± 2 |
| O.O=C1C=NB2CC21 | 256 ± 2 | 102 ± 2 |
| OC1=C2CB2NC1O | 276 ± 2 | 116 ± 2 |

**C=C(CCC)C(Cl)CC**

| product | barrier (kJ/mol) | reaction energy (kJ/mol) |
|---|---|---|
| C=C(/C=C/C)CCC.Cl | 220 ± 3 | 64 ± 3 |
| C=C.C=C(C)C(Cl)CC | 242 ± 3 | 105 ± 3 |
| C=C.CCC/C(C)=C\Cl | 256 ± 3 | 111 ± 3 |
| CC[C@H]1C[C@@H]1[C@H](Cl)CC | 331 ± 9 | 21 ± 3 |
| CCC[C@H]1C[C@]1(Cl)CC | 340 ± 3 | 31 ± 3 |
| C#CCCC.CCCCl | 500 ± 3 | 156 ± 3 |

**CCCC(CC)/C(C)=N\C**

| product | barrier (kJ/mol) | reaction energy (kJ/mol) |
|---|---|---|
| C=C(NC)C(CC)CCC | 268 ± 3 | 12 ± 3 |

**CCC(Br)(CC[SiH3])OC**

| product | barrier (kJ/mol) | reaction energy (kJ/mol) |
|---|---|---|
| CC[C@H](OC)[C@@H](Br)C[SiH3] | 240 ± 3 | 18 ± 3 |
| C/C=C(\Br)CC[SiH3].CO | 315 ± 3 | 86 ± 3 |
| CC/C(Br)=C/C[SiH3].CO | 316 ± 3 | 80 ± 3 |
| CC/C(Br)=C\C[SiH3].CO | 317 ± 3 | 88 ± 3 |
| CCC(Br)CC[SiH2]OC | 355 ± 3 | -142 ± 3 |
| C=C[SiH3].CC[C-](Br)[OH+]C | 435 ± 3 | 433 ± 3 |
| C=C.COC(Br)CC[SiH3] | 477 ± 3 | 118 ± 3 |

**CC12CNC[BH-]1[OH+]2**

| product | barrier (kJ/mol) | reaction energy (kJ/mol) |
|---|---|---|
| CC1C=[NH+]C[BH-]1O | 93 ± 2 | -67 ± 2 |
| CNCC1(C)BO1 | 196 ± 2 | -5 ± 2 |
| CC1CNCBO1 | 246 ± 2 | -147 ± 2 |